Reactions found by calculation (electronic energies, gas phase; reactants and products apart; closed-shell steps only)

C=C[NH:1]/[N:2]=C(\C)C1CCC1>>C=C[N-:1]/[NH+:2]=C(\C)C1CCC1
broken N1–H3; formed N2–H3
barrier 67 ± 1 kcal/mol, ΔE = +16 ± 1 kcal/mol


C/C=N\[CH:2]=[CH:3]/F.C[CH2:1]C(P)N=O>>C/C=N\[CH2:2][C@H:3](F)[C@H:1](C)[C@@H](P)N=O
broken C1–H4; formed C1–C3, H4–C2
barrier 84 ± 1 kcal/mol, ΔE = -24 ± 1 kcal/mol


CC([O:3][CH2:2]C#[CH:1])=[CH2:4]>>CC(=[O:3])[CH2:4][CH:1]=C=[CH2:2]
broken C2–O3; formed C1–C4
barrier 30 ± 1 kcal/mol, ΔE = -23 ± 1 kcal/mol


CC/[CH:1]=[O+]/[BH-:2](C)[CH3:3]>>CC[CH:1](O[BH:2]C)[CH3:3]
broken B2–C3; formed C1–C3
barrier 25 ± 1 kcal/mol, ΔE = -38 ± 1 kcal/mol

C[BH-](C)/[O+:2]=C/[CH2:1]C>>C[BH-](C)[OH+:2]/C=[CH:1]/C
broken C1–H3; formed O2–H3
barrier 74 ± 1 kcal/mol, ΔE = +12 ± 1 kcal/mol

C[BH-](C)/[O+:3]=[CH:1]/[CH2:2]C>>C[BH-](C)[O+:3]1[CH2:1][CH:2]1C
broken C2–H4; formed C1–H4, C2–O3
barrier 77 ± 2 kcal/mol, ΔE = +19 ± 1 kcal/mol

C[BH-](C)/[O+:2]=C/[CH2:1][CH3:3]>>C[BH-](C)[O+:2](C=[CH2:1])[CH3:3]
broken C1–C3; formed O2–C3
barrier 93 ± 1 kcal/mol, ΔE = +22 ± 1 kcal/mol


C=[C:1]=C(F)N(C(N)(N)N)[OH:2]>>C=[CH:1]/C(F)=[N+](/C(N)(N)N)[O-:2]
broken O2–H3; formed C1–H3
barrier 21 ± 1 kcal/mol, ΔE = -20 ± 1 kcal/mol

NC(N)(N)N(C(F)=[C:2]=[CH2:1])[OH:3]>>NC(N)(N)N1C(F)=[C:2]([CH3:1])[O:3]1
broken O3–H4; formed C1–H4, C2–O3
barrier 57 ± 1 kcal/mol, ΔE = -6 ± 1 kcal/mol


C[C@@H](O)C1=C[C@:1]1([NH2:2])[F:3]>>CC(O)C1=C[C:1]1=[NH:2].[FH:3]
broken C1–F3, N2–H4; formed F3–H4
barrier 29 ± 1 kcal/mol, ΔE = +16 ± 1 kcal/mol

C[C@H]([OH:1])[C:2]1=[CH:3][C@@]1(N)F>>C[C@@H]1[O:1][C@@:2]12[C@](N)(F)[CH2:3]2
broken O1–H4; formed O1–C2, C3–H4
barrier 75 ± 1 kcal/mol, ΔE = +2 ± 1 kcal/mol

C[C@H](O)[C:1]1=C[C@:2]1(F)[NH2:3]>>C[C@H](O)[C@@:1]1([NH2:3])C=[C:2]1F
broken C2–N3; formed C1–N3
barrier 76 ± 1 kcal/mol, ΔE = +14 ± 1 kcal/mol

C[C@H:1]([OH:2])[C:3]1=C[C@@]1(N)F>>C[CH:1]=[O:2].NC1(F)C=[CH:3]1
broken C1–C3, O2–H4; formed C3–H4
barrier 87 ± 1 kcal/mol, ΔE = +17 ± 1 kcal/mol


CCC(O)C([OH:1])=[C:2]=C=O>>CCC(O)C(=[O:1])[CH:2]=C=O
broken O1–H3; formed C2–H3
barrier 33 ± 1 kcal/mol, ΔE = -20 ± 1 kcal/mol

CCC(C(O)=C=[C:2]=[O:3])[OH:1]>>CCC1C(O)=C=[C:2]([OH:3])[O:1]1
broken O1–H4; formed O1–C2, O3–H4
barrier 63 ± 1 kcal/mol, ΔE = +11 ± 1 kcal/mol

CC[CH:1]([OH:2])[C:3](O)=C=[C:4]=O>>CC[CH:1]=[O:2].O=[CH:4]C#[C:3]O
broken C1–C3, O2–H5; formed C4–H5
barrier 65 ± 1 kcal/mol, ΔE = +37 ± 1 kcal/mol

C[CH2:1][CH:2](C(O)=C=C=O)[OH:3]>>C[CH3:1].O=C=C=C(O)[CH:2]=[O:3]
broken C1–C2, O3–H4; formed C1–H4
barrier 91 ± 1 kcal/mol, ΔE = +18 ± 1 kcal/mol


CC=[C:1]=[S:2].O=C1P[CH:4]=C[CH2:3]1>>C/C=[CH:1]\[S:2][CH:4]1C=[CH:3]C(=O)P1
broken C3–H5; formed C1–H5, S2–C4
barrier 22 ± 1 kcal/mol, ΔE = -28 ± 1 kcal/mol

C1=C[PH:4]C(=[O:3])C1.C[CH:1]=[C:2]=S>>C[CH2:1][C:2](=S)[O:3]C1=[P:4]C=CC1
broken P4–H5; formed C1–H5, C2–O3
barrier 25 ± 1 kcal/mol, ΔE = -26 ± 1 kcal/mol

C[CH:1]=[C:2]=S.O=C1C[CH:3]=C[PH:4]1>>C[CH2:1][C:2](=S)[CH:3]1C=[P:4]C(=O)C1
broken P4–H5; formed C1–H5, C2–C3
barrier 25 ± 1 kcal/mol, ΔE = -31 ± 1 kcal/mol

C1=CP[C:4](=[O:3])C1.C[CH:1]=C=[S:2]>>C[C:1]#C[S:2][C:4]1([OH:3])CC=CP1
broken C1–H5; formed S2–C4, H5–O3
barrier 29 ± 1 kcal/mol, ΔE = 0 ± 1 kcal/mol

C[CH:1]=C=[S:2].O=C1C[CH:3]=[CH:4]P1>>C[C:1]#C[S:2][CH:3]1CC(=O)P[CH2:4]1
broken C1–H5; formed S2–C3, H5–C4
barrier 31 ± 1 kcal/mol, ΔE = -13 ± 1 kcal/mol

O=C1C[CH:3]=[CH:4]P1.S=[C:2]=C[CH3:1]>>O=C1C[CH:3]([C:2](=S)C=[CH2:1])[CH2:4]P1
broken C1–H5; formed C2–C3, H5–C4
barrier 36 ± 1 kcal/mol, ΔE = -29 ± 1 kcal/mol


CC1=C(P)[C@@:1]2(O)[C@H]([O:2]2)[C@@H:3]1[PH2:4]>>CC1=[CH:3]C([O:2][PH2:4])[C:1](O)=C1P
broken C1–O2, C3–P4; formed O2–P4
barrier 37 ± 1 kcal/mol, ΔE = -13 ± 1 kcal/mol

CC1=[C:1](P)[C@@]2(O)[C@H:2]([O:3]2)[C@@H:4]1P>>CC1=[C:4](P)[CH2:2][C@]2(O)[C@@:1]1(P)[O:3]2
broken C2–O3, C4–H5; formed C1–O3, C2–H5
barrier 59 ± 1 kcal/mol, ΔE = -2 ± 1 kcal/mol


CCC(=O)[C:1](OC)([CH3:2])[Br:3]>>CCC(=O)[C:1](OC)=[CH2:2].[BrH:3]
broken C1–Br3, C2–H4; formed Br3–H4
barrier 35 ± 1 kcal/mol, ΔE = +20 ± 1 kcal/mol

CCC(=O)[C:1](C)([Br:2])[O:3][CH3:4]>>CCC(=O)[C:1](C)=[O:3].[Br:2][CH3:4]
broken C1–Br2, O3–C4; formed Br2–C4
barrier 71 ± 1 kcal/mol, ΔE = +5 ± 1 kcal/mol

COC(C)(Br)C([CH2:1]C)=[O:2]>>COC(C)(Br)/C(=[CH:1]/C)[OH:2]
broken C1–H3; formed O2–H3
barrier 76 ± 1 kcal/mol, ΔE = +10 ± 1 kcal/mol

CCC(=O)[C:1](Br)([CH3:2])[O:3]C>>CCC(=O)[C:1](Br)=[CH2:2].C[OH:3]
broken C1–O3, C2–H4; formed O3–H4
barrier 79 ± 1 kcal/mol, ΔE = +23 ± 1 kcal/mol

CO[C:3](C)(Br)[C:2](=O)[CH2:1]C>>CO[CH:3](C)Br.C[CH:1]=[C:2]=O
broken C1–H4, C2–C3; formed C3–H4
barrier 90 ± 1 kcal/mol, ΔE = +29 ± 1 kcal/mol


C1NN=C1[CH:2]=[CH2:1].F[c:4]1nnoc1N=[CH2:3]>>F[C@:4]12N=NOC1=N[CH2:3][CH2:1][C@H:2]2C1=NNC1
formed C1–C3, C2–C4
barrier 16 ± 1 kcal/mol, ΔE = -32 ± 1 kcal/mol

C1NN=C1[CH:2]=[CH2:1].F[c:4]1nnoc1N=[CH2:3]>>F[C@@:4]12N=NOC1=N[CH2:3][C@@H:2](C1=NNC1)[CH2:1]2
formed C1–C4, C2–C3
barrier 22 ± 1 kcal/mol, ΔE = -33 ± 1 kcal/mol

C1NN=C1[CH:2]=[CH2:1].F[c:4]1nnoc1N=[CH2:3]>>F[C@:4]12N=NOC1=N[CH2:3][C@@H:2](C1=NNC1)[CH2:1]2
formed C1–C4, C2–C3
barrier 22 ± 1 kcal/mol, ΔE = -34 ± 1 kcal/mol

C1NN=C1[CH:2]=[CH2:1].C=N[c:3]1o[n:4]nc1F>>C=N[C@@:3]12O[N:4](N=C1F)[CH2:1][C@H:2]2C1=NNC1
formed C1–N4, C2–C3
barrier 28 ± 1 kcal/mol, ΔE = -2 ± 1 kcal/mol

C=CC1=N[NH:1]C1.C=N[c:2]1onn[c:3]1F>>C=CC1=N[N:1]([C@@:2]2(N=C)ON=N[C@@H:3]2F)C1
broken N1–H4; formed N1–C2, H4–C3
barrier 50 ± 1 kcal/mol, ΔE = -14 ± 1 kcal/mol


ClC1(Cl)CC1[OH:1].N=[C:2]1C(O)[SiH2:3]1>>N=[CH:2][C@H](O)[SiH2:3][O:1][C@@H]1CC1(Cl)Cl
broken O1–H4, C2–Si3; formed O1–Si3, H4–C2
barrier 13 ± 1 kcal/mol, ΔE = -77 ± 1 kcal/mol